Lowest calculated barriers found (electronic energies, gas phase; closed-shell steps only; machine-learned potential, ±0.5 kcal/mol)

reaction, barrier, reaction energy (kcal/mol)
COOCSC -> COCOSC | 46 | -41